Calculated reaction energies (gas phase, no zero-point energy; reactants and products apart; closed-shell steps only; from a machine-learned potential)

product, reaction energy (kJ/mol)

COC(C)(C)NCN
CC(C)=NCN.CO	59 ± 2
C=NC(C)(C)OC.N	58 ± 2
C=C(C)NCN.CO	74 ± 2
C=N.COC(C)(C)N	75 ± 2
CC(C)=O.CNCN	22 ± 2
CNCNC(C)(C)O	-30 ± 2
O=CP(O)COO
C=O.O.O=CP=O	-94 ± 2
OC1OOCP1O	-47 ± 2
CC1=C(CN)NN1
CC(=N)C(=N)CN	-187 ± 2
CC1N=[NH+][C-]1CN	78 ± 2
CC1=[NH+][N-]C1CN	75 ± 2
C=C1NN=C1C.N	19 ± 2
C=C1CPSNC1(O)F
C=C1CPSNC1=O.F	-4 ± 3
C=C(CPSN)C(=O)F	-14 ± 3
C=C1CPSN=C1O.F	4 ± 3
CC(=S)P(F)F.Clc1nnn[nH]1
C[C@@]1(P(F)F)SN2N=N[C@]1(Cl)N2	49 ± 4
C=C(SN1N=C(Cl)NN1)P(F)F	126 ± 4
CC(Sn1nnc(Cl)n1)P(F)F	-50 ± 4
CC(Sn1nnnc1Cl)P(F)F	-44 ± 4
C/C=C1/CCCC(N)=C1C
CCC1=C(C)C(N)=CCC1	6 ± 3
CNSC(=O)/C(C)=C\Br
C/C(=C/Br)C(O)=S.C=N	70 ± 3
C[C@@H]1C(=O)SN(C)[C@@H]1Br	-73 ± 3
CNC(C)(N=S)SC
C=S.CN/C(C)=N/S	-5 ± 9
C=N.CS/C(C)=N/S	-21 ± 9
CN/C(C)=N\SSC	-134 ± 9
C=C(NC)SC.N=S	91 ± 9